[1,5] shift of a group: 12 computed examples (gas phase, electronic energies; closed-shell steps only)

(reaction energy, barrier; kcal/mol)
- COC1C=C(C)C=C1F → COC1(F)C=CC(C)=C1: -8.0 ± 0.6, 46.8 ± 0.6
- C=C/C(C)=C(/O)ON → C/C(=C/CN)C(=O)O: -59.0 ± 0.6, 23.5 ± 2.1
- C=C(C)/N=C(\F)CF → C=C(F)/N=C(/C)CF: 2.2 ± 0.6, 88.1 ± 2.1
- C=CC1=NC(OC)CC1 → COC/C=C1/CCC=N1: 6.7 ± 0.6, 83.4 ± 0.7
- CC[C@H]1OC2=NC(Br)=C[C@@H]1O2 → CC[C@H]1O[C@@]12N=C(Br)C=CO2: -31.4 ± 0.8, 23.1 ± 0.8
- O=CC12C=CC=C1SC2 → O=CC1C=CC2=C1CS2: 3.5 ± 0.6, 20.0 ± 0.6
- N/C=C/N=C1\CNNCS1 → NC1/C=N\C(=S)CNNC1: -0.2 ± 0.7, 54.2 ± 0.8
- O=CC12C=CC=C1SC2 → O=C[C@]12C[C@H]1C=CC2=S: -12.4 ± 0.6, 40.2 ± 2.1
- O=CC12C=CC=C1SC2 → O=CC12C=CC=C1CS2: -1.8 ± 0.6, 30.3 ± 0.7
- C=C(/N=C(\NC)OC)C(C)Br → CC/C(=N\C(=N)OC)C(C)Br: -6.8 ± 0.8, 68.6 ± 0.8
- C#CC(C)=C=C(SC)N(C)C → CSC=C=C(C)C#CN(C)C: 0.9 ± 0.8, 53.1 ± 0.9
- O=CC12C=CC=C1SC2 → O=CC1=CC=CC12CS2: -16.4 ± 0.6, 23.7 ± 0.6